Calculated reactions (gas phase, electronic energies; from a machine-learned potential)

product, barrier (kcal/mol)

# C[C@@]1(O)C=C2C[C@@H]1CN2
CC1(O)C2C[C-]3C1[NH+]3C2	22.5 ± 0.6
C[C@]1(O)[C@@H]2CC(=N)[C@H]1C2	26.6 ± 2.1
C[C@@]1(O)C2=CC[C@@H]1CN2	43.8 ± 2.1
CC1=CC2=NCC1C2.O	48.0 ± 0.6


# C[C@@H](Br)[C@@]1(C)CCO[SiH2]C1
Br.C=CC1(C)CCO[SiH2]C1	53.9 ± 0.7
C=C[C@@](C)(C[SiH2]O)[C@@H](C)Br	74.5 ± 0.7
C[C@@H](Br)[C@](C)(C[SiH3])CC=O	77.7 ± 0.7
CC[C@@](C)(C[SiH]=O)[C@@H](C)Br	84.9 ± 0.8
C.C=C(CC[O+]=[SiH-])C(C)Br	95.7 ± 2.1
C[SiH2]OCC/C(C)=C(\C)Br	108.8 ± 0.7
C[C@@H](Br)[C@@]1(C)CC[Si@@H](O)C1	116.6 ± 2.5